[R]C1CC(=O)NC1=O ([1,3] hydrogen shift): calculated barriers against R (gas phase, no zero-point energy; closed-shell steps only; lowest routes found; machine-learned potential)

R = oxiranyl: O=C1C[C@@H]([C@H]2CO2)C(=O)N1 → O=C1C[C@@H]([C@H]2CO2)C(O)=N1

barrier, reaction energy (kJ/mol)
- trimethylsilyl  223 ± 3  +70 ± 3
- cyclobutyl  225 ± 3  +69 ± 3
- silyl  226 ± 2  +69 ± 2
- isopropyl  226 ± 3  +69 ± 3
- cyclopropyl  226 ± 3  +68 ± 3
- dimethylamino  227 ± 3  +70 ± 3
- phenyl  227 ± 4  +66 ± 4
- 4-chlorophenyl  227 ± 4  +66 ± 4
- H  227 ± 2  +68 ± 2
- ethyl  227 ± 3  +69 ± 3
- 2-thienyl  228 ± 4  +67 ± 4
- methyl  228 ± 2  +69 ± 2
- isopropenyl  228 ± 3  +67 ± 3
- 4-cyanophenyl  228 ± 4  +66 ± 4
- vinyl  229 ± 3  +69 ± 3
- methoxy  229 ± 3  +71 ± 3
- methylthio  229 ± 3  +71 ± 3
- dimethylphosphino  230 ± 3  +74 ± 3
- ethynyl  230 ± 3  +67 ± 3
- bromo  231 ± 2  +66 ± 2
- trifluoromethyl  231 ± 3  +68 ± 3
- oxiranyl  232 ± 3  +71 ± 3
- chloro  232 ± 2  +66 ± 2
- methoxycarbonyl  232 ± 3  +70 ± 3
- 2-oxopropyl  232 ± 3  +74 ± 3
- amino  232 ± 2  +72 ± 2
- aminomethyl  232 ± 3  +75 ± 3
- hydroxymethyl  232 ± 3  +76 ± 3
- mercapto  232 ± 2  +70 ± 2
- fluoro  232 ± 2  +65 ± 2
- fluoromethyl  232 ± 3  +72 ± 3
- chloromethyl  232 ± 3  +71 ± 3
- methoxymethyl  233 ± 3  +72 ± 3
- acetyl  233 ± 3  +76 ± 3
- carboxymethyl  233 ± 3  +74 ± 3
- trifluoromethoxy  234 ± 4  +67 ± 4
- cyano  234 ± 3  +67 ± 3
- difluoromethyl  234 ± 3  +73 ± 3
- formyl  235 ± 3  +74 ± 3
- acetoxy  235 ± 3  +71 ± 3
- dihydroxyboryl  235 ± 3  +82 ± 3
- carboxy  236 ± 3  +74 ± 3
- benzyl  236 ± 4  +72 ± 4
- carbamoyl  237 ± 3  +83 ± 3
- hydroxy  237 ± 2  +74 ± 2
- acetamido  238 ± 3  +78 ± 3
- cyanomethyl  241 ± 3  +72 ± 3
- methylsulfonyl  246 ± 3  +77 ± 3